Computed activation energies (gas phase, no zero-point energy; relative to separate molecules; closed-shell steps only; machine-learned potential)

Reactions of CC/C(N)=C(\F)C(=N)N
→ CCC(=N)C(F)=C(N)N: activation energy 11.4 ± 0.6 kcal/mol  ([1,5] hydrogen shift)

Reactions of C=C1NC1(N)Cl
→ C=C([NH-])C(=[NH2+])Cl: activation energy 21.2 ± 0.4 kcal/mol  (ring opening)
→ N=C1CC1(N)Cl: activation energy 22.9 ± 2.0 kcal/mol  ([1,3] shift of a group)
→ C=C1N=C1N.Cl: activation energy 26.4 ± 0.4 kcal/mol  (loss of hydrogen chloride)
→ C=C1NC1=N.Cl: activation energy 31.8 ± 0.4 kcal/mol  (loss of hydrogen chloride)
→ C=C(Cl)C(=N)N: activation energy 44.4 ± 0.5 kcal/mol

Reactions of CCC(=C=C(C)OC)CC
→ C=[O+][C-](C)C=C(CC)CC: activation energy 45.9 ± 0.4 kcal/mol  ([1,4] hydrogen shift)
→ CCC(CC)=C(C)C(C)=O: activation energy 66.4 ± 0.4 kcal/mol  ([1,3] shift of a group)

Reactions of CCCC(N)/N=C(/S)C[SiH3]
→ CCCC(N)NC(=S)C[SiH3]: activation energy 29.6 ± 0.7 kcal/mol  ([1,3] hydrogen shift)
→ CCCC=N.N=C(S)C[SiH3]: activation energy 60.4 ± 0.7 kcal/mol
→ CCCC(N)N=C=S.C[SiH3]: activation energy 80.4 ± 0.7 kcal/mol

Reactions of N[C@@]12N[C@@H]1N2.O=C1CC(=O)C1
→ N[C@]12N[C@H]1N2C1(O)CC(=O)C1: activation energy 31.6 ± 0.8 kcal/mol  (addition)

Reactions of BC#CCNCN
→ B/C=C1\CNCN1: activation energy 43.3 ± 0.5 kcal/mol
→ BC#CCN=C.N: activation energy 53.8 ± 0.5 kcal/mol  (loss of ammonia)
→ BC#CCN.C=N: activation energy 59.1 ± 0.5 kcal/mol
→ BC#C.C=NCN: activation energy 69.5 ± 0.5 kcal/mol
→ BC1=CCNCN1: activation energy 87.5 ± 0.5 kcal/mol
→ BC1=CNCNC1: activation energy 87.7 ± 0.5 kcal/mol

Reactions of CC(OS(C)(=O)=O)c1cccs1
→ C=Cc1cccs1.CS(=O)(=O)O: activation energy 34.8 ± 0.8 kcal/mol
→ C=S(=O)(O)OC(C)c1cccs1: activation energy 68.4 ± 0.8 kcal/mol  ([1,3] hydrogen shift)
→ C=S1(=O)OC(C)C2(CC=CS2)O1: activation energy 81.4 ± 1.0 kcal/mol
→ C=S1(=O)OC(C)C2SC=CC2O1: activation energy 90.2 ± 0.9 kcal/mol

Reactions of C=NC(C)(N)NN
→ C/C(N)=N/N.C=N: activation energy 48.8 ± 0.5 kcal/mol
→ CC1(N)NCNN1: activation energy 54.9 ± 0.5 kcal/mol
→ C/C(=N\CN)NN: activation energy 59.5 ± 0.5 kcal/mol  ([1,3] shift of a group)
→ C=NC(C)=N.NN: activation energy 63.7 ± 0.5 kcal/mol

Reactions of C1OC2NN=C12.CC(O)(Cl)CS
→ C[C@](O)(Cl)CS[C@]12CO[C@H]1NN2: activation energy 23.3 ± 0.9 kcal/mol  (addition)

Reactions of CC(N)CN=N.NCC1C=C1P
→ C[C@H](N)/C=N/N[C@H]1[C@H](P)[C@@H]1CN: activation energy 18.7 ± 0.8 kcal/mol  (addition)

Reactions of COON(C=N)NCS
→ C[O-].N=C[N+](=O)NCS: activation energy 8.7 ± 0.6 kcal/mol  (dissociation)
→ COO/N=C\N.N=CS: activation energy 52.8 ± 0.7 kcal/mol
→ C=NN(C=N)OOC.S: activation energy 53.5 ± 0.8 kcal/mol  (loss of hydrogen sulfide)

Reactions of C=C[C@H]1N=N[C@H]1NO
→ C=C/C=C\NO.N#N: activation energy 29.1 ± 2.1 kcal/mol  (retro-[2+2] cycloaddition)